Easiest reactions found, calculated (electronic energies, gas phase; reactants and products apart; closed-shell steps only)

{"reactant": "C=C1CPCO1.N#CNOCO", "reactions_kcal_mol": [{"product": "CC1(N=C=NOCO)CPCO1", "barrier": 19.9, "reaction_energy": -16.8, "error": 0.8, "type": "addition"}, {"product": "OCON=C=NCC1CPCO1", "barrier": 43.0, "reaction_energy": -7.7, "error": 0.8, "type": "addition"}, {"product": "C=C1CC(NOCO)=NPCO1", "barrier": 45.4, "reaction_energy": -22.8, "error": 0.8}]}

* * *

{"reactant": "C=COC(/C=C/C(F)F)c1ccc(Cl)cc1", "reactions_kcal_mol": [{"product": "O=CCC(/C=C\\c1ccc(Cl)cc1)C(F)F", "barrier": 38.4, "reaction_energy": -19.1, "error": 1.1, "type": "[3,3] sigmatropic shift"}]}

* * *

{"reactant": "CNOC(C)(F)C[SiH2]C", "reactions_kcal_mol": [{"product": "CNO/C(C)=C\\[SiH2]C.F", "barrier": 46.0, "reaction_energy": 19.9, "error": 0.6, "type": "loss of hydrogen fluoride"}, {"product": "C=N.C[SiH2]CC(C)(O)F", "barrier": 57.5, "reaction_energy": -18.3, "error": 0.6}, {"product": "CN[Si@H](C)C[C@](C)(O)F", "barrier": 79.3, "reaction_energy": -61.2, "error": 2.1}]}